Easiest reactions found, calculated (gas phase, no zero-point energy; reactants and products apart)

reaction, barrier, reaction energy (kcal/mol)
C#CCCBr.C#N>>N=CC=C=CCBr  33.7 ± 0.5  -13.0 ± 0.5
C#CCCBr.C#N>>C=NC=C=CCBr  44.0 ± 0.5  -2.7 ± 0.5
C#CCCBr.C#N>>BrCC1=CC=NC1  88.8 ± 0.6  -42.2 ± 0.5
BrCCc1ccncc1.C#N>>BrCCC1=C[C@@H]2N=C[C@H]1C=N2  39.8 ± 0.8  15.7 ± 0.8
BrCCc1ccncc1.C#N>>BrCCC1=C[C@H]2C=N[C@@H]1C=N2  40.2 ± 0.8  15.6 ± 0.8
BrCCc1ccncc1.C#N>>N=CC1C=NC=C/C1=C\CBr  49.4 ± 0.8  21.5 ± 0.8
BrCCc1ccncc1.C#N>>N#CC1C=NCC=C1CCBr  52.0 ± 0.8  5.8 ± 0.8
BrCCc1ccncc1.C#N>>BrCCC12C=CN(C=C1)C=N2  54.9 ± 0.8  37.7 ± 0.9
BrCCc1ccncc1.C#N>>C=NC1C=NC=C/C1=C\CBr  56.9 ± 0.8  29.1 ± 0.8
BrCCc1ccncc1.C#N>>N#CN1C=CC(CCBr)C=C1  76.3 ± 0.9  12.3 ± 0.8
BrCCc1ccncc1.C#N>>N=CC(CBr)c1ccncc1  93.3 ± 0.9  -8.6 ± 0.8
CC(=O)NCCBr.F>>CC(O)(F)NCCBr  23.2 ± 0.6  4.1 ± 0.6
F.[SiH3]CCBr>>F[SiH2]CCBr.[H][H]  32.5 ± 0.3  -27.5 ± 0.3
F.[SiH3]CCBr>>CCBr.F[SiH3]  42.7 ± 0.3  -32.7 ± 0.3